Calculated barriers (electronic energies, gas phase; from a machine-learned potential, ±0.6 kcal/mol)

reactant: O=C(F)[C:1]12C=C1[CH2:2]2
product: O=C(F)[C:1]1=CC1=[CH2:2]
bonds: broken C1–C2
barrier: 35 kcal/mol

reactant: O=C(F)[C:1]12C=[C:2]1[CH2:3]2
product: O=C(F)[C:1]1=[CH:3][CH:2]=C1
bonds: broken C1–C2, C3–H4; formed C2–H4
barrier: 52 kcal/mol


reactant: CNC(N=C(C)[CH3:2])=[O:1]
product: CN/C(=N/C(C)=[CH2:2])[OH:1]
bonds: broken C2–H3; formed O1–H3
barrier: 33 kcal/mol

reactant: CC(C)=[N:2]C(=O)[NH:1]C
product: CC(C)=[NH+:2]/C([O-])=[N:1]/C
bonds: broken N1–H3; formed N2–H3
barrier: 43 kcal/mol

reactant: CC(C)=NC([NH:1]C)=[O:2]
product: CC(C)=N/C(=[N:1]\C)[OH:2]
bonds: broken N1–H3; formed O2–H3
barrier: 48 kcal/mol

reactant: CC(=N[C:2](=O)[NH:1]C)[CH3:3]
product: CC(N=[C:2]=O)=[CH2:3].C[NH2:1]
bonds: broken N1–C2, C3–H4; formed N1–H4
barrier: 50 kcal/mol

reactant: CNC(=O)[N:1]=C(C)[CH3:2]
product: CNC(=O)[NH:1]C(C)=[CH2:2]
bonds: broken C2–H3; formed N1–H3
barrier: 66 kcal/mol

reactant: CNC(N=[C:2](C)[CH3:3])=[O:1]
product: CNC1=N[CH:2](C)[CH2:3][O:1]1
bonds: broken C3–H4; formed O1–C3, C2–H4
barrier: 73 kcal/mol